Lowest calculated barriers found (electronic energies, gas phase; reactants and products apart; closed-shell steps only; machine-learned potential)

C=CC(OC(C)=O)OC(C)=O
1. CC(=O)O/C=C/COC(C)=O; ΔE = 2.1 ± 0.4 kcal/mol, barrier 45.9 ± 0.5 kcal/mol  ([3,3] sigmatropic shift)
2. C=C[C]OC(C)=O.CC(=O)O; ΔE = 64.2 ± 0.4 kcal/mol, barrier 57.4 ± 0.5 kcal/mol  (loss of acetic acid)
3. C=C=COC(C)=O.CC(=O)O; ΔE = 31.8 ± 0.4 kcal/mol, barrier 61.4 ± 0.4 kcal/mol  (loss of acetic acid)
4. C=C1O[C@@H](OC(C)=O)[C@@H](C)O1; ΔE = 10.3 ± 0.5 kcal/mol, barrier 64.7 ± 0.5 kcal/mol
5. C=C1OCCC(OC(C)=O)O1; ΔE = 16.9 ± 0.5 kcal/mol, barrier 74.5 ± 0.5 kcal/mol
6. C=CC(OC(=C)O)OC(C)=O; ΔE = 25.6 ± 0.4 kcal/mol, barrier 77.6 ± 0.4 kcal/mol  ([1,3] hydrogen shift)
7. C=C1[C@@H](OC(C)=O)O[C@@]1(C)O; ΔE = 21.9 ± 0.5 kcal/mol, barrier 90.7 ± 0.5 kcal/mol

* * *

NP1OCOCC1=C=O
1. NC(=O)C1=POCOC1; ΔE = -5.8 ± 0.6 kcal/mol, barrier 22.8 ± 0.6 kcal/mol  ([1,3] shift of a group)
2. N=PC(=C=O)COCO; ΔE = 29.5 ± 0.6 kcal/mol, barrier 52.5 ± 0.6 kcal/mol
3. N=POCOCC=C=O; ΔE = 19.5 ± 0.6 kcal/mol, barrier 59.5 ± 0.6 kcal/mol
4. NP1OCOC=C1C=O; ΔE = -6.8 ± 0.6 kcal/mol, barrier 59.9 ± 0.6 kcal/mol  ([1,3] hydrogen shift)

* * *

C=C/C=C/OC(C)=O
1. CC(=O)OC1C=CC1; ΔE = 10.6 ± 0.3 kcal/mol, barrier 40.9 ± 0.3 kcal/mol  (ring closure (ring of 4))
2. C=CC(C=O)C(C)=O; ΔE = 6.7 ± 0.3 kcal/mol, barrier 53.1 ± 0.3 kcal/mol  ([1,3] shift of a group)
3. C#CC=C.CC(=O)O; ΔE = 29.1 ± 0.3 kcal/mol, barrier 63.3 ± 0.3 kcal/mol  (loss of acetic acid)
4. C=C=O.C=CCC=O; ΔE = 33.8 ± 0.3 kcal/mol, barrier 67.3 ± 0.3 kcal/mol  (loss of ketene)
5. C=CC1COC(=O)C1; ΔE = -10.7 ± 0.3 kcal/mol, barrier 70.9 ± 2.0 kcal/mol
6. C=C/C=C/O.C=C=O; ΔE = 36.8 ± 0.3 kcal/mol, barrier 72.9 ± 0.3 kcal/mol  (loss of ketene)
7. C=C/C=C/OC(=C)O; ΔE = 28.3 ± 0.3 kcal/mol, barrier 77.8 ± 0.3 kcal/mol  ([1,3] hydrogen shift)
8. CC1OC=C=CCO1; ΔE = 49.4 ± 0.3 kcal/mol, barrier 95.0 ± 0.4 kcal/mol

* * *

CN1CC(Cl)=N1.S=C=C=CCCl
1. CN1CC(Cl)=[N+]1C(C#C[S-])CCl; ΔE = 7.2 ± 0.8 kcal/mol, barrier 16.7 ± 0.8 kcal/mol  (addition)
2. CN1C=C(Cl)N1C(C=C=S)CCl; ΔE = -22.4 ± 0.8 kcal/mol, barrier 28.9 ± 0.9 kcal/mol  (addition)

* * *

C#CC(=O)C#CC#N
1. [C-]#[N+]C#CC(=O)C#C; ΔE = 27.0 ± 0.6 kcal/mol, barrier 64.3 ± 0.6 kcal/mol  ([1,2] shift of a group)
2. O=C1C2=C=C=NC=C12; ΔE = 49.5 ± 0.6 kcal/mol, barrier 70.1 ± 0.7 kcal/mol
3. N#CC1=C2C(=C=O)C12; ΔE = 33.4 ± 0.6 kcal/mol, barrier 83.1 ± 0.6 kcal/mol

* * *

CO[Si@@H]1N[C@H](C)N[C@H]1N
1. C=CN[C@@H](N)[Si@@H](N)OC; ΔE = 8.8 ± 0.6 kcal/mol, barrier 53.8 ± 0.6 kcal/mol
2. CO[Si@H]1C=N[C@@H](C)N1.N; ΔE = 7.6 ± 0.6 kcal/mol, barrier 56.2 ± 0.6 kcal/mol  (loss of ammonia)
3. CO[Si@@H](C=N)N[C@H](C)N; ΔE = 8.4 ± 0.6 kcal/mol, barrier 57.6 ± 0.6 kcal/mol
4. C/C=N/[SiH](OC)C(N)N; ΔE = 11.1 ± 0.6 kcal/mol, barrier 58.4 ± 0.6 kcal/mol
5. CO[Si-]1N[C@H](C)N[C@H]1[NH3+]; ΔE = 42.4 ± 0.6 kcal/mol, barrier 60.9 ± 0.6 kcal/mol  ([1,3] hydrogen shift)
6. C/C=N\[SiH](OC)C(N)N; ΔE = 12.2 ± 0.6 kcal/mol, barrier 61.7 ± 0.6 kcal/mol
7. C=CN[SiH](OC)C(N)N; ΔE = 10.6 ± 0.6 kcal/mol, barrier 72.6 ± 0.6 kcal/mol

* * *

C=CNC#CS.CCC(=S)CO
1. C=CNC(=C=S)SC(CC)CO; ΔE = -29.4 ± 0.8 kcal/mol, barrier 15.8 ± 0.8 kcal/mol  (addition)

* * *

O=C(F)/C=N\CCO
1. OC/C=N/C=C(\O)F; ΔE = 11.5 ± 0.6 kcal/mol, barrier 44.9 ± 0.6 kcal/mol  ([1,5] hydrogen shift)

* * *

C#C/C=C/C=C
1. C#CC1C=CC1; ΔE = 14.6 ± 0.2 kcal/mol, barrier 44.8 ± 0.3 kcal/mol  (ring closure (ring of 4))
2. C1=CC=CCC=1; ΔE = 12.8 ± 0.3 kcal/mol, barrier 71.1 ± 2.0 kcal/mol  (ring closure (ring of 6))
3. C=C=CC1C=C1; ΔE = 36.5 ± 0.2 kcal/mol, barrier 102.0 ± 0.3 kcal/mol

* * *

C=C(/C=C\[N+](=O)[O-])SC
1. CSC1=CC=[N+]([O-])OC1; ΔE = -2.5 ± 0.6 kcal/mol, barrier 25.6 ± 0.6 kcal/mol  (ring closure (ring of 6))
2. CS[C@@]12C[C@@H]1C=[N+]([O-])O2; ΔE = 6.5 ± 0.6 kcal/mol, barrier 46.4 ± 2.1 kcal/mol
3. C=C(/C=C\ON=O)SC; ΔE = -2.5 ± 0.6 kcal/mol, barrier 51.4 ± 0.6 kcal/mol  ([1,2] shift of a group)
4. C=C(C=C=[N+]([O-])O)SC; ΔE = 32.7 ± 0.6 kcal/mol, barrier 62.8 ± 0.6 kcal/mol  ([1,3] hydrogen shift)

* * *

C=CC(S)OC(=O)CCC
1. C=CC=S.CCCC(=O)O; ΔE = 9.8 ± 0.7 kcal/mol, barrier 49.2 ± 0.7 kcal/mol
2. CCCC(=O)O[C@@H]1S[C@H]1C; ΔE = -4.0 ± 0.7 kcal/mol, barrier 59.4 ± 0.7 kcal/mol
3. CC/C=C1/OCCC(S)O1; ΔE = 17.9 ± 0.7 kcal/mol, barrier 76.8 ± 0.7 kcal/mol
4. C=CC(S)O/C(O)=C\CC; ΔE = 27.6 ± 0.7 kcal/mol, barrier 77.1 ± 0.7 kcal/mol  ([1,3] hydrogen shift)
5. C=CC(O)S.CCC=C=O; ΔE = 40.0 ± 0.7 kcal/mol, barrier 78.1 ± 0.7 kcal/mol

* * *

C#COC(C#C)CCS
1. O=C=CC=C=CCCS; ΔE = -44.5 ± 0.6 kcal/mol, barrier 20.5 ± 0.6 kcal/mol  ([3,3] sigmatropic shift)
2. C#CC1CCSC[C]O1; ΔE = 8.8 ± 0.6 kcal/mol, barrier 45.5 ± 0.6 kcal/mol
3. C#COC1CCSC1=C; ΔE = -36.4 ± 0.6 kcal/mol, barrier 58.1 ± 0.7 kcal/mol